Calculated start, saddle point and product (electronic energies, gas phase; machine-learned potential, ±3 kJ/mol)

C=C1[C@H](O)[C@@](C)(S)CCN1C → C=C(C(O)C(C)=S)N(C)CC

Reactant (Å):
C -2.02 -1.47 -0.52
C -1.14 -0.60 -0.01
C 0.03 -1.06 0.82
O -0.14 -0.65 2.17
C 1.35 -0.50 0.26
C 2.52 -0.91 1.13
S 1.52 -1.23 -1.42
C 1.21 1.02 0.19
C -0.03 1.46 -0.56
N -1.24 0.80 -0.06
C -2.43 1.31 -0.72
H -1.89 -2.53 -0.34
H -2.88 -1.16 -1.10
H 0.07 -2.15 0.81
H -0.68 0.14 2.14
H 2.61 -1.99 1.18
H 2.37 -0.53 2.14
H 3.45 -0.50 0.74
H 2.84 -0.99 -1.52
H 2.09 1.45 -0.28
H 1.17 1.40 1.22
H -0.17 2.54 -0.43
H 0.09 1.26 -1.63
H -2.45 2.39 -0.61
H -2.45 1.06 -1.78
H -3.32 0.90 -0.24

Transition state (Å), 327 kJ/mol above it:
C -2.01 -1.41 -0.62
C -1.10 -0.58 -0.10
C -0.01 -1.08 0.82
O -0.17 -0.51 2.11
C 1.41 -0.88 0.29
C 2.50 -1.04 1.31
S 1.71 -1.69 -1.29
C 1.30 1.05 0.11
C 0.09 1.42 -0.70
N -1.14 0.83 -0.19
C -2.30 1.37 -0.87
H -1.93 -2.47 -0.41
H -2.82 -1.08 -1.25
H -0.10 -2.17 0.91
H -0.78 0.23 2.00
H 2.56 -2.11 1.54
H 2.29 -0.49 2.23
H 3.46 -0.75 0.88
H 1.68 -0.03 -0.58
H 2.22 1.52 -0.24
H 1.19 1.17 1.18
H -0.03 2.51 -0.67
H 0.26 1.13 -1.75
H -2.28 2.45 -0.80
H -2.33 1.09 -1.93
H -3.21 1.00 -0.40

Product (Å), at 105 kJ/mol:
C -1.95 -1.42 -0.76
C -1.02 -0.66 -0.17
C 0.03 -1.30 0.72
O 0.11 -0.59 1.95
C 1.42 -1.53 0.13
C 2.50 -1.66 1.15
S 1.67 -1.76 -1.45
C 1.19 1.88 0.15
C 0.11 1.42 -0.81
N -1.03 0.75 -0.15
C -2.30 1.35 -0.55
H -1.93 -2.49 -0.64
H -2.73 -1.00 -1.38
H -0.33 -2.31 0.95
H -0.32 0.26 1.77
H 2.22 -2.41 1.89
H 2.61 -0.73 1.71
H 3.44 -1.93 0.68
H 1.67 1.05 0.66
H 1.96 2.43 -0.39
H 0.77 2.54 0.91
H -0.28 2.29 -1.33
H 0.53 0.76 -1.57
H -2.27 2.41 -0.32
H -2.51 1.23 -1.62
H -3.11 0.89 0.02

Changing bonds at start, saddle and product (Å; atoms numbered as listed): C5-C8 1.53, 1.94, 3.42; S7-H19 1.34, 1.81, 3.52; C8-H19 3.10, 1.34, 1.09